Isomers, calculated energies in kcal/mol (electronic energies, gas phase; best shapes found; machine-learned potential, ±0.6 kcal/mol)

| isomer | energy |
|---|---|
| C#C/C(N=N)=C(\Cl)OC | 0 |
| C#CC1=NNC1(Cl)OC | 1 |
| C=C=C1N=NC1(Cl)OC | 4 |

---

| isomer | energy |
|---|---|
| CC/C(=C\CN)CO | 0 |
| C=CC(CO)CCN | 0 |
| NCCC1(CO)CC1 | 3 |

---

| isomer | energy |
|---|---|
| CC(=O)OCCC(=O)O | 0 |
| CC1(O)OCCC(=O)O1 | 13 |
| CC(=O)OC(=O)CCO | 13 |
| C=C(O)OCCC(=O)O | 26 |

---

| isomer | energy |
|---|---|
| C[C@H]1CCCC[C@@H]1F | 0 |
| CC(F)C1CCCC1 | 6 |
| C=CCCC(C)CF | 26 |

---

| isomer | energy |
|---|---|
| C/C=C(/SN)C(C)=O | 0 |
| C=C/C(SN)=C(/C)O | 8 |
| CC1=C(SN)C(C)O1 | 19 |
| C=C([O-])/C(CC)=[S+]/N | 38 |

---

| isomer | energy |
|---|---|
| CC1=C(CCl)NCNC1 | 0 |
| C=NCC(C)C(=N)CCl | 10 |
| C=NC/C(C)=C(\N)CCl | 13 |
| C=N/C(CCl)=C(/C)CN | 17 |
| CC1=C(CCl)[N-]C[NH2+]C1 | 38 |
| CC1=C([CH-]Cl)[NH2+]CNC1 | 57 |